Easiest reactions found, calculated (electronic energies, gas phase; relative to the pair in contact; products in contact; ±0.7 kcal/mol)

# C=[N+]([O-])[O-].CC(=O)OCS

| product | reaction energy (kcal/mol) | barrier (kcal/mol) |
|---|---|---|
| C=[N+]([O-])OCOC(C)=O.[SH-] | 9 | 34 |